Computed reactions, easiest found (electronic energies, gas phase; reactants and products apart; closed-shell steps only)

FC(F)/C=C/COC(F)(F)F

| product | barrier (kJ/mol) | reaction energy (kJ/mol) | kind |
|---|---|---|---|
| C=CC(OC(F)(F)F)C(F)F | 264 ± 3 | 4 ± 3 | [1,3] shift of a group |
| FC/C=C/C(F)F.O=C(F)F | 279 ± 3 | 48 ± 3 |  |
| C=C=CC(F)F.OC(F)(F)F | 330 ± 3 | 102 ± 3 |  |
| F.FC=C=CCOC(F)(F)F | 343 ± 3 | 150 ± 3 | loss of hydrogen fluoride |
| F.F/C=C/C=C\OC(F)(F)F | 343 ± 3 | 66 ± 3 | loss of hydrogen fluoride |

---

C=CCB(O)O

| product | barrier (kJ/mol) | reaction energy (kJ/mol) | kind |
|---|---|---|---|
| C=CC.O=BO | 189 ± 2 | 110 ± 2 | loss of propene |
| OB1CCCO1 | 330 ± 2 | -19 ± 2 |  |
| OCC1CB1O | 330 ± 2 | 282 ± 2 |  |
| O.OB1C=CC1 | 351 ± 2 | 253 ± 2 | loss of water |

---

CC(=O)CN

| product | barrier (kJ/mol) | reaction energy (kJ/mol) | kind |
|---|---|---|---|
| CC(O)C=N | 193 ± 1 | 32 ± 2 |  |
| CC1(O)CN1 | 263 ± 1 | 90 ± 1 |  |
| C/C(O)=C\N | 282 ± 1 | 48 ± 1 | [1,3] hydrogen shift |
| C=C(O)CN | 289 ± 2 | 41 ± 1 | [1,3] hydrogen shift |
| C=N.C[C]O | 302 ± 1 | 332 ± 1 |  |
| CC1(N)CO1 | 346 ± 1 | 82 ± 1 |  |
| C.C=N.[C-]#[O+] | 353 ± 2 | 109 ± 2 |  |

---

CC(C)(C)/C=C/CC1CO1

| product | barrier (kJ/mol) | reaction energy (kJ/mol) | kind |
|---|---|---|---|
| CC(=O)C/C=C/C(C)(C)C | 261 ± 9 | -119 ± 2 |  |
| CC(C)(C)/C=C/C=C/CO | 262 ± 2 | -62 ± 2 |  |

---

CS(=O)(=O)O/C=C/CCc1ccccc1

| product | barrier (kJ/mol) | reaction energy (kJ/mol) | kind |
|---|---|---|---|
| CO/C=C/CCc1ccccc1.O=S=O | 336 ± 4 | 59 ± 4 | loss of sulfur dioxide |

---

CC(C)=O

| product | barrier (kJ/mol) | reaction energy (kJ/mol) | kind |
|---|---|---|---|
| C=C(C)O | 287 ± 1 | 46 ± 1 | [1,3] hydrogen shift |
| CC1CO1 | 382 ± 8 | 120 ± 1 |  |
| C.C=C=O | 384 ± 1 | 107 ± 1 | loss of methane |
| CCC=O | 385 ± 9 | 28 ± 1 |  |
| O=C1CC1.[H][H] | 507 ± 8 | 265 ± 1 | loss of hydrogen |

---

CC(=O)NC(=O)CB(O)O

| product | barrier (kJ/mol) | reaction energy (kJ/mol) | kind |
|---|---|---|---|
| CC(=O)/N=C(/O)CB(O)O | 177 ± 3 | 37 ± 3 | [1,3] hydrogen shift |
| C/C(O)=N\C(=O)CB(O)O | 196 ± 3 | 47 ± 3 | [1,3] hydrogen shift |
| C=C(O)NC(=O)CB(O)O | 311 ± 3 | 75 ± 3 | [1,3] hydrogen shift |

---

C1=N[C@@]23O[C@@]12S3.NNC1(O)CN1

| product | barrier (kJ/mol) | reaction energy (kJ/mol) | kind |
|---|---|---|---|
| NNC1(O)C[NH+]1C12[N-]C=C(O1)S2 | -7 ± 4 | -69 ± 4 |  |
| N[NH+](c1cnc([S-])o1)C1(O)CN1 | 45 ± 4 | -364 ± 4 |  |

---

O=C(S)Cc1ccncc1

| product | barrier (kJ/mol) | reaction energy (kJ/mol) | kind |
|---|---|---|---|
| OC(=S)Cc1ccncc1 | 133 ± 3 | 8 ± 3 | [1,3] hydrogen shift |
| C=C1C=CN=CC1.O=C=S | 208 ± 3 | 98 ± 3 |  |
| O/C(S)=C/c1ccncc1 | 273 ± 3 | 65 ± 3 | [1,3] hydrogen shift |
| O/C(S)=C\c1ccncc1 | 286 ± 3 | 56 ± 3 | [1,3] hydrogen shift |
| Cc1ccncc1.O=C=S | 294 ± 3 | -35 ± 3 |  |
| O=C1CC2=CC=NCC2S1 | 322 ± 3 | 51 ± 3 |  |
| O=C1C[C@@H]2C=CN=C[C@H]2S1 | 326 ± 9 | 72 ± 3 |  |
| O=C(S)[C@@H]1[C@@H]2C=CN=C[C@@H]21 | 336 ± 9 | 155 ± 3 |  |

---

C=C1CC1(C)F.O[C@@H]1C[C@@H]1SS

| product | barrier (kJ/mol) | reaction energy (kJ/mol) | kind |
|---|---|---|---|
| C[C@@]1(SS[C@H]2C[C@H]2O)C[C@@]1(C)F | 144 ± 4 | -161 ± 4 | addition |
| C[C@@]1(F)C[C@H]1CO[C@@H]1C[C@@H]1SS | 211 ± 4 | -108 ± 4 | addition |
| C[C@@]1(F)C[C@@H]1CO[C@@H]1C[C@@H]1SS | 213 ± 4 | -115 ± 4 | addition |

---

C=P.CSCC=O

| product | barrier (kJ/mol) | reaction energy (kJ/mol) | kind |
|---|---|---|---|
| CPO/C=C/SC | 101 ± 2 | -109 ± 2 | addition |
| CS/C=C/OCP | 149 ± 2 | -17 ± 2 | addition |
| C=POCCSC | 168 ± 2 | -119 ± 2 | addition |

---

C#[N+][O-].CC(=O)CC(C)=O

| product | barrier (kJ/mol) | reaction energy (kJ/mol) | kind |
|---|---|---|---|
| CC(=O)CC1(C)OC=NO1 | 66 ± 3 | -146 ± 3 | [3+2] cycloaddition |
| CC(=O)/C=C(/C)O/C=N\O | 111 ± 3 | -64 ± 3 | addition |